Calculated reactions, lowest barriers found (electronic energies, gas phase; reactants and products apart; closed-shell steps only)

reaction, barrier, reaction energy (kcal/mol)
C/C(=C/C(C)([SiH3])C=S)CO >> C/C(C=S)=C\C(C)=C\O.[SiH4]  51 ± 1  14 ± 1
C/C(=C/C(C)([SiH3])C=S)CO >> C=C([SiH3])/C=C(/C)CO.C=S  62 ± 1  27 ± 1
C/C(=C/C(C)([SiH3])C=S)CO >> C[C@@]1(C[C@@](C)([SiH3])C=S)CO1  70 ± 1  7 ± 1
C/C(=C/C(C)([SiH3])C=S)CO >> C[C@@]1(C[C@](C)([SiH3])C=S)CO1  73 ± 1  9 ± 1
C/C(=C/C(C)([SiH3])C=S)CO >> C/C(=C/C(C)[SiH3])COC=S  76 ± 1  -7 ± 1
C=CCC(C)(C)F >> C=CC=C(C)C.F  57 ± 1  13 ± 1
C=CCC(C)(C)F >> C=CCC(=C)C.F  58 ± 1  18 ± 1
C=CCC(C)(C)F >> C=C(C)F.C=CC  66 ± 1  26 ± 1
C=CCC(C)(C)F >> CC(C)(F)C1CC1  78 ± 2  7 ± 1
C=CCC(C)(C)F >> C=C(C)C.C=CF  85 ± 2  29 ± 1
C=CCC(C)(C)F >> CC1(F)CCCC1  106 ± 1  -15 ± 1
C=COC1=C(C)N(C)C1 >> C=COC(=C)/C(C)=N/C  30 ± 1  -18 ± 1
C=COC1=C(C)N(C)C1 >> C#C.CC1C(=O)CN1C  57 ± 1  16 ± 1
C=COC1=C(C)N(C)C1 >> C=COC1=C([CH2-])[NH+](C)C1  75 ± 1  48 ± 1
N=C1CCSC1.O=c1ncc#c[nH]1 >> N=C1C[CH-][S+](c2ccnc(=O)[nH]2)C1  52 ± 2  -40 ± 1
C=C/N=C1\C(=N)CNC1CC >> CCC1NCC2=C1N=CCN2  21 ± 1  -11 ± 1
CC#CC(=O)C(S)OC=O >> CC#CC(=O)C=S.O=CO  30 ± 1  14 ± 1
CC#CC(=O)C(S)OC=O >> C/C=C1/SC(OC=O)C1=O  63 ± 1  -20 ± 1
CC#CC(=O)C(S)OC=O >> C=C=C=C(O)C(S)OC=O  63 ± 1  19 ± 1
CC#CC(=O)C(S)OC=O >> CC#C/C(O)=C(/S)OC=O  67 ± 1  6 ± 1
CC#CC(=O)C(S)OC=O >> CC#CC=O.O=COC=S  82 ± 1  24 ± 1